[R]CC(=O)F with formaldehyde oxide ([3+2] cycloaddition): calculated barriers for 5 substituents R (electronic energies, gas phase; relative to separate molecules; lowest routes found; from a machine-learned potential, ±3 kJ/mol)

R = bromo: C=[O+][O-].O=C(F)CBr → FC1(CBr)OCOO1

barrier, reaction energy (kJ/mol)
methylsulfonyl: -26, -205
bromo: -29, -207
cyclopropyl: -20, -192
H: -17, -191
isopropyl: -16, -186